Computed reactions, easiest found (gas phase, electronic energies; products apart; machine-learned potential, ±3 kJ/mol)

Reactions of C/C=C(/S)C(C)(Cl)CC
* C=C/C(S)=C(\C)CC.Cl, ΔE = 51 kJ/mol   barrier 173 kJ/mol
* C=C/C(S)=C(/C)CC.Cl, ΔE = 51 kJ/mol   barrier 180 kJ/mol
* C=C(CC)/C(S)=C\C.Cl, ΔE = 54 kJ/mol   barrier 197 kJ/mol
* C/C=C(C)\C(S)=C/C.Cl, ΔE = 44 kJ/mol   barrier 207 kJ/mol
* CC/C(C)=C(/S)C(C)Cl, ΔE = -24 kJ/mol   barrier 211 kJ/mol
* CCC(=S)C(C)(Cl)CC, ΔE = -29 kJ/mol   barrier 217 kJ/mol
* C=C.CC/C(S)=C(/C)Cl, ΔE = 90 kJ/mol   barrier 247 kJ/mol
* C.C=C/C(S)=C(\Cl)CC, ΔE = 59 kJ/mol   barrier 338 kJ/mol